Calculated reactions (gas phase, electronic energies)

C/C(O[N:1]1C[C:2]1(N)[OH:3])=C(\O)Br → C/C(O[NH:1]C[C:2](N)=[O:3])=C(\O)Br (rearrangement): broken N1–C2, O3–H4; formed N1–H4; barrier 21 ± 1 kcal/mol

C/C(=C(\O)Br)[O:1][N:2]1[CH2:3][C:4]1(N)[OH:5] → C/C(=C(\O)Br)[OH:1].N[C:4]([N:2]=[CH2:3])=[O:5] (fragmentation): broken O1–N2, C3–C4, O5–H6; formed O1–H6; barrier 23 ± 1 kcal/mol

C/C(=C(\O)Br)[O:1][N:2]1[CH2:3][C:4]1(O)[NH2:5] → C/C(=C(\O)Br)[OH:1].O[C:4]([N:2]=[CH2:3])=[NH:5] (fragmentation): broken O1–N2, C3–C4, N5–H6; formed O1–H6; barrier 24 ± 1 kcal/mol

C/C([O:1][N:2]1[CH2:3][C:4]1(N)O)=[C:5](\O)Br → CC(=[O:1])[C:5](O)(Br)[CH2:3]/[N:2]=[C:4](/N)O (rearrangement): broken O1–N2, C3–C4; formed C3–C5; barrier 35 ± 1 kcal/mol

C/C(ON1CC1(N)O)=[C:1](\[OH:2])[Br:3] → CC(ON1CC1(N)O)=[C:1]=[O:2].[BrH:3] (loss of hydrogen bromide): broken C1–Br3, O2–H4; formed Br3–H4; barrier 50 ± 1 kcal/mol

---

CC(=[S:1])[C:2](=O)[C@H:3]1N=[CH:4][C@H]1C → CC([S:1][C@@H:4]1N=[CH:3][C@@H]1C)=[C:2]=O ([3,3] sigmatropic shift): broken C2–C3; formed S1–C4; barrier 38 ± 1 kcal/mol

CC(=S)C(=O)[C@H:1]1[N:2]=[CH:3][C@H:4]1C → CC(=S)C(=O)/[CH:1]=[CH:4]\C.[N:2]#[CH:3] (retro-[2+2] cycloaddition): broken C1–N2, C3–C4; barrier 43 ± 2 kcal/mol

CC(C([C@@H]1[C@H](C)[CH:4]=[N:3]1)=[O:2])=[S:1] → CC1=C2[C@@H]3[C@H](C)[C@H:4]([O:2]2)[N:3]3[S:1]1 (rearrangement): formed S1–N3, O2–C4; barrier 76 ± 1 kcal/mol

---

C=C=C=C(N=[CH2:1])N(C=[CH2:2])CC → C=C=C=C1[N-][CH2:1][CH2:2]C=[N+]1CC (ring closure (ring of 6)): formed C1–C2; barrier 29 ± 1 kcal/mol

C=C=C=[C:1](N=[CH2:2])[N:3](C=[CH2:4])CC → C=C=C=[C:1]=N[CH2:2][CH2:4]/C=[N:3]\CC ([3,3] sigmatropic shift): broken C1–N3; formed C2–C4; barrier 49 ± 1 kcal/mol

C=C=[C:1]=C(N=C)[N:2](C=C)[CH2:3][CH3:4] → C=C=[CH:1]/C(N=C)=[N:2]/C=C.[CH2:3]=[CH2:4] (loss of ethylene): broken N2–C3, C4–H5; formed C1–H5; barrier 60 ± 1 kcal/mol

C=N[C:2](=C=[C:1]=C)[N:3](CC)[CH:4]=C → C=N[C:2]#C[CH:1]=C.C=[C:4]=[N:3]CC (fragmentation): broken C2–N3, C4–H5; formed C1–H5; barrier 61 ± 1 kcal/mol

C=C=[C:1]=C(N=C)[N:2](CC)[CH:3]=[CH2:4] → C=C=[CH:1]/C(N=C)=[N:2]\CC.[CH:3]#[CH:4] (loss of acetylene): broken N2–C3, C4–H5; formed C1–H5; barrier 75 ± 1 kcal/mol

---

C/C([O:3][CH2:2][CH3:1])=[CH:4]/S → CC(=[O:3])[CH2:4]S.[CH2:1]=[CH2:2] (loss of ethylene): broken C1–H5, C2–O3; formed C4–H5; barrier 45 ± 1 kcal/mol

C/C([O:2][CH2:1]C)=[CH:3]/S → CC(=[O:2])[CH:3](S)[CH2:1]C ([1,3] shift of a group): broken C1–O2; formed C1–C3; barrier 73 ± 1 kcal/mol

CCO/[C:1](C)=C\[SH:2] → CCO[CH:1](C)C=[S:2] (rearrangement): broken S2–H3; formed C1–H3; barrier 78 ± 1 kcal/mol

CC[O:1]/[C:2](=C\S)[CH3:3] → CC[OH:1].SC=[C:2]=[CH2:3] (loss of ethanol): broken O1–C2, C3–H4; formed O1–H4; barrier 80 ± 1 kcal/mol